[3+2] cycloaddition, calculated (gas phase, no zero-point energy; relative to separate molecules; ±3 kJ/mol)

(barrier, reaction energy; kJ/mol)
- C=[O+][O-].ClCc1ccc[nH]1 → ClCC1=C[C@@H]2COO[C@@H]2N1: 3, -203
- O=[O+][O-].c1c[nH]c(C2CO2)c1 → C1=C[C@@H]2OOO[C@]2([C@H]2CO2)N1: 11, -162
- O=[O+][O-].c1cc[nH]c1 → C1=C[C@@H]2OOO[C@@H]2N1: 13, -164
- O=Cc1ccc[nH]1.O=[O+][O-] → O=C[C@@]12NC=C[C@@H]1OOO2: 37, -125
- C#[N+][O-].c1c[nH]c(C2CO2)c1 → C1=C[C@@H]2C=NO[C@]2([C@H]2CO2)N1: 72, -109
- C#[N+][O-].CC#Cc1ccc[nH]1 → CC#CC1=C[C@@H]2C=NO[C@@H]2N1: 73, -106
- C#[N+][O-].Clc1ccc[nH]1 → ClC1=C[C@@H]2C=NO[C@@H]2N1: 73, -115
- C=C(C)c1ccc[nH]1.CN=[N+]=[N-] → CN1CC(C)(c2ccc[nH]2)N=N1: 85, -110
- N#CCc1ccc[nH]1.[N-]=[N+]=N → N#CC[C@@]12NC=C[C@@H]1N=NN2: 124, -22
- C=[N+]=[N-].O=Cc1ccc[nH]1 → O=C[C@@]12CN=N[C@@H]1C=CN2: 130, -36